Computed reactant, transition state and product (gas phase, electronic energies; ±0.05 eV)

C=[O+]C.O=[N+]([O-])OCc1ccc(F)cc1 → C=O.CO[N+](=O)OCc1ccc(F)cc1 (substitution at carbon)

26
reactant, positions in Å
C 1.14 -1.13 -1.16
O 0.22 -1.49 -0.08
N 0.04 -2.89 0.10
O 0.63 -3.62 -0.63
O -0.73 -3.12 1.00
C 1.16 0.37 -1.13
C 2.05 1.04 -0.29
C 2.02 2.42 -0.20
C 1.09 3.12 -0.95
F 1.05 4.44 -0.86
C 0.19 2.48 -1.79
C 0.23 1.09 -1.87
H 0.75 -1.53 -2.09
H 2.11 -1.57 -0.94
H 2.78 0.48 0.27
H 2.72 2.97 0.43
H -0.51 3.06 -2.37
H -0.45 0.58 -2.54
C -1.10 -0.06 1.39
O -2.29 -0.40 1.35
C -2.82 -1.40 2.29
H -0.78 0.69 0.68
H -0.43 -0.47 2.14
H -3.66 -0.91 2.77
H -2.04 -1.68 2.99
H -3.14 -2.24 1.68

26
transition state, 2.31 eV above the reactant
C 1.09 -1.15 -0.84
O -0.04 -1.46 0.08
N -0.51 -2.74 -0.07
O -0.01 -3.47 -0.86
O -1.46 -3.00 0.67
C 1.28 0.33 -0.76
C 2.18 0.88 0.16
C 2.38 2.25 0.20
C 1.68 3.06 -0.68
F 1.88 4.37 -0.65
C 0.78 2.54 -1.60
C 0.59 1.16 -1.64
H 0.80 -1.48 -1.83
H 1.95 -1.71 -0.49
H 2.74 0.24 0.82
H 3.09 2.70 0.89
H 0.27 3.20 -2.28
H -0.08 0.74 -2.37
C -2.42 0.32 0.33
O -2.85 -0.80 0.56
C -2.16 -1.86 2.43
H -2.79 0.89 -0.52
H -1.65 0.78 0.97
H -3.19 -1.55 2.52
H -1.37 -1.12 2.48
H -1.92 -2.88 2.66

26
product, +0.12 eV relative to the reactant
C 0.90 -0.87 -0.64
O 0.02 -1.18 0.59
N -0.55 -2.34 0.53
O -0.33 -3.17 -0.28
O -1.41 -2.58 1.49
C 1.35 0.52 -0.46
C 2.54 0.80 0.22
C 2.95 2.11 0.40
C 2.16 3.12 -0.11
F 2.55 4.38 0.05
C 0.98 2.88 -0.80
C 0.57 1.56 -0.97
H 0.23 -1.03 -1.48
H 1.69 -1.61 -0.61
H 3.14 -0.01 0.60
H 3.87 2.35 0.91
H 0.41 3.71 -1.19
H -0.34 1.35 -1.50
C -3.35 -1.16 -1.66
O -2.43 -1.13 -0.87
C -1.73 -1.44 2.37
H -3.21 -1.50 -2.69
H -4.36 -0.83 -1.38
H -2.11 -0.63 1.76
H -0.84 -1.16 2.92
H -2.48 -1.86 3.02

Bond lengths, start to saddle to product (Å; atoms in order): O20–C21 1.47, 2.26, 3.33; O5–C21 3.00, 2.21, 1.47


S=C1CCC12CS2 → C=C1CCC(=S)S1

13
reactant, positions in Å
S -2.70 0.41 0.01
C -1.15 0.20 -0.35
C -0.23 0.65 -1.48
C 0.98 0.03 -0.73
C -0.00 -0.45 0.35
C 0.16 -0.51 1.82
S -0.09 -2.12 1.05
H -0.48 0.17 -2.43
H -0.21 1.73 -1.63
H 1.69 0.76 -0.36
H 1.50 -0.76 -1.25
H -0.67 -0.15 2.41
H 1.16 -0.33 2.21

13
transition state, 2.28 eV above the reactant
S 2.66 -0.22 -0.46
C 1.16 0.31 0.02
C 0.29 1.45 -0.56
C -1.00 0.59 -0.45
C -0.19 -0.48 0.24
C -0.27 -1.82 0.55
S 0.47 0.10 1.89
H 0.59 1.66 -1.58
H 0.30 2.37 0.03
H -1.82 1.00 0.13
H -1.35 0.26 -1.42
H 0.66 -2.35 0.75
H -1.21 -2.36 0.57

13
product, -1.16 eV relative to the reactant
S 3.05 1.67 0.16
C 1.66 0.84 0.11
C 0.59 0.95 -0.96
C -0.73 0.47 -0.34
C -0.37 -0.67 0.58
C -1.11 -1.74 0.87
S 1.22 -0.36 1.28
H 0.89 0.29 -1.77
H 0.55 1.96 -1.34
H -1.17 1.28 0.24
H -1.45 0.15 -1.09
H -0.77 -2.50 1.55
H -2.09 -1.86 0.42

Bond lengths, start to saddle to product (Å; atoms in order): C2–C5 1.50, 1.58, 2.57; C6–S7 1.81, 2.45, 2.73; C2–S7 2.91, 2.01, 1.74